Calculated reaction energies (electronic energies, gas phase; reactants and products apart; closed-shell steps only; from a machine-learned potential, ±0.6 kcal/mol)

NOC/C=N/S.OC(O)S

| product | reaction energy (kcal/mol) |
|---|---|
| NOC[C@H](NS)O[C@@H](O)S | -12.4 |

---

CC(C)OC(C)(F)Br

| product | reaction energy (kcal/mol) |
|---|---|
| Br.C=C(F)OC(C)C | +25.7 |
| Br.C=CC.CC(=O)F | +19.7 |
| CC(=O)F.CC(C)Br | -3.9 |
| C=C(Br)OC(C)C.F | +23.9 |
| C=CC.CC(O)(F)Br | +19.3 |
| CC(C)OC(F)CBr | +4.9 |

---

N=C1[SiH2]OCOC1=S

| product | reaction energy (kcal/mol) |
|---|---|
| S=C1OCO[SiH2]1.[C-]#[NH+] | +26.0 |
| NC(=C=S)[SiH2]OC=O | -8.5 |
| N=C(C=S)[SiH2]OC=O | -8.8 |

---

ClN(Br)SC1=COO1

| product | reaction energy (kcal/mol) |
|---|---|
| O=CC(=O)SN(Cl)Br | -85.3 |
| Cl/N=[S+]\[C-]1OOC1Br | -1.3 |

---

C/C=C(\C)N1NN1C.N=C(O)C(=O)S

| product | reaction energy (kcal/mol) |
|---|---|
| CCC(C)(NC(=O)C(=O)S)N1NN1C | -36.9 |

---

C=COC(C)[BH2-]OC(C=C)=[N+]=C

| product | reaction energy (kcal/mol) |
|---|---|
| C=COC(C)BO/C(C=C)=N\C | -37.6 |
| C=COC(C)BO/C(=C\C)N=C | -30.8 |

---

CC1(Br)C=C(O)O1

| product | reaction energy (kcal/mol) |
|---|---|
| C/C(Br)=C\C(=O)O | -38.7 |
| CC1=CC(O)(Br)O1 | +0.7 |
| CC(O)(Br)C=C=O | -16.9 |

---

CC(=O)C(C)(N)C=C=O

| product | reaction energy (kcal/mol) |
|---|---|
| C#CO.CC(=N)C(C)=O | +47.9 |
| C#CO.C=C(N)C(C)=O | +48.5 |
| C=C(O)C1(C)CC(=O)N1 | -6.9 |
| C=C=O.CC(=N)C(C)=O | +14.3 |
| C=C1OC(=O)CC1(C)N | -19.7 |
| CC(=O)C1(C)CC(=O)N1 | -17.2 |
| C=C(O)C(C)(N)C=C=O | +9.7 |

---

C=C(C=N)NC.NC1=CC1(O)O

| product | reaction energy (kcal/mol) |
|---|---|
| CNC1=CN[C@]2(N)[C@H](C1)C2(O)O | -45.7 |
| C=C([CH-]/[NH+]=C\C(O)(O)[C]N)NC | +13.4 |

---

CC#CC(=O)Br.CC1CS1

| product | reaction energy (kcal/mol) |
|---|---|
| CC1=C(C(=O)Br)C(C)CS1 | -62.6 |
| C[C@H]1C[C@@](C)(C(Br)=C=O)S1 | -26.6 |
| C[C@H](C[C@@H]1CS1)C(Br)=C=O | -22.8 |
| CC(=C=C(O)Br)[C@H]1S[C@@H]1C | -8.0 |
| CC(=C=C(O)Br)[C@H]1S[C@H]1C | -6.6 |
| CC(=C=C(O)Br)C1(C)CS1 | -8.4 |
| CC(=C=C(O)Br)CC1CS1 | -4.8 |

---

CO[C@]1(C)N=CS[C@@H]1C

| product | reaction energy (kcal/mol) |
|---|---|
| C=O.CC1=NCSC1C | +15.1 |
| [C-]#[N+][C@@](C)(OC)[C@@H](C)S | +23.6 |
| COC(C)/C(C)=N/C=S | +18.8 |
| C=CC(C)(/N=C\S)OC | +25.0 |
| CO[C@]1(C)N[C]S[C@@H]1C | +28.1 |
| C=CC(C)(NC=S)OC | +17.7 |

---

C/C=C\C(=[NH2+])[BH2-]Cl

| product | reaction energy (kcal/mol) |
|---|---|
| BC(=N)/C=C\C.Cl | +49.1 |
| BC(=N)C(Cl)CC | +31.2 |